[1,3] hydrogen shift: 6 computed examples (gas phase, electronic energies; closed-shell steps only; from a machine-learned potential)

(barrier; eV)
COC(=O)OC[N+](=O)[O-] | COC(=O)O/C=[N+](\[O-])O | 2.87 ± 0.03
CC(F)(CN)CC(=C=O)NS | CC(F)(CN)C/C(C=O)=N\S | 2.53 ± 0.09
OC1=COCC1 | O=C1CCOC1 | 2.86 ± 0.01
CCO/C(OC)=C(\C)N | [CH2-]/C([NH3+])=C(/OC)OCC | 3.37 ± 0.03
COC(=O)COC(=O)OCCCl | CO/C(O)=C\OC(=O)OCCCl | 3.30 ± 0.04
CC1NBCC=C1N | CC1NBCCC1=N | 2.91 ± 0.02